Isomers by computed energy, kJ/mol (gas phase, electronic energies; best shapes found; machine-learned potential, ±3 kJ/mol)

CC(=O)CC(N)BO  0
C/C(O)=C\C(N)BO  45
C=C(O)CC(N)BO  54
C[C@]1(O)C[C@@H](BO)N1  58
C[C@]1(O)C[C@H](BO)N1  65

---

O=C(O)N1C=CCC=C1  0
O=C(O)N1C=CC=CC1  9
O=C(O)C1C=CC=NC1  42
C=C/C=C\C=N\C(=O)O  90
O[C@]12O[C@@H]3C=C[C@H]1N2C3  176
OC1(O)C2C=CN1C=C2  225

---

CC(=O)CC(O)OC(N)=O  0
CC(O)(CC=O)OC(N)=O  0
C[C@]1(OC(N)=O)C[C@H](O)O1  55

---

CN1CC2C=CCN1C2  0
CN(C)N1C=CC=CC1  45
C=C/C=C\C=N\N(C)C  55
CN(C)N1[C@H]2C=CC[C@H]21  91
CN(C)[N+]1=CCC=C[CH-]1  128